Isomers by computed energy, kJ/mol (gas phase, no zero-point energy; best shapes found; from a machine-learned potential, ±1.5 kJ/mol)

COC(=O)C(C)CO  0
COCC(C)C(=O)O  7
CO[C@@]1(O)OC[C@@H]1C  105

---

C[C@@H]1C=C(C=O)C[C@H]1C  0
C[C@@H]1CC(=C=O)C[C@H]1C  24
C[C@@H]1C[C@@]2(C=O)C[C@@]12C  110
C=C(C)C(C)CC#CO  215